Lowest calculated barriers found (electronic energies, gas phase; reactants and products apart; closed-shell steps only; from a machine-learned potential)

{
 "reactant": "C=C(O)C(CO)(CF)N=O",
 "reactions_kcal_mol": [
  {
   "product": "C=C(O)/C(CF)=N/O.C=O",
   "barrier": 31.4,
   "reaction_energy": -0.3,
   "error": 0.7,
   "type": "loss of formaldehyde"
  },
  {
   "product": "C/C(O)=C(\\CF)N=O.C=O",
   "barrier": 41.6,
   "reaction_energy": 5.6,
   "error": 0.7,
   "type": "loss of formaldehyde"
  },
  {
   "product": "C=C(O)/C(CF)=[NH+]\\[O-].C=O",
   "barrier": 45.6,
   "reaction_energy": 5.1,
   "error": 0.7,
   "type": "loss of formaldehyde"
  },
  {
   "product": "CC(=O)C(CO)(CF)N=O",
   "barrier": 60.5,
   "reaction_energy": -12.2,
   "error": 0.7,
   "type": "[1,3] hydrogen shift"
  }
 ]
}

{
 "reactant": "CC1C=CC(=N)C1=O",
 "reactions_kcal_mol": [
  {
   "product": "C/C(C=O)=C/C=C=N",
   "barrier": 71.4,
   "reaction_energy": 25.8,
   "error": 2.1
  },
  {
   "product": "C=C/C=C\\C(N)=C=O",
   "barrier": 82.4,
   "reaction_energy": 33.1,
   "error": 0.6
  },
  {
   "product": "CC1=C(O)C(=N)C=C1",
   "barrier": 82.5,
   "reaction_energy": 7.2,
   "error": 0.6,
   "type": "[1,3] hydrogen shift"
  },
  {
   "product": "NC1=C[C@H]2C[C@H]2C1=O",
   "barrier": 82.6,
   "reaction_energy": 5.9,
   "error": 0.6
  },
  {
   "product": "C=C/C=C\\C(=N)C=O",
   "barrier": 86.6,
   "reaction_energy": 23.8,
   "error": 0.6
  },
  {
   "product": "CC1C=CC=NC1=O",
   "barrier": 98.1,
   "reaction_energy": -0.5,
   "error": 2.1
  },
  {
   "product": "C=CC(C)C(=O)C#N",
   "barrier": 106.8,
   "reaction_energy": 12.0,
   "error": 0.6
  }
 ]
}

{
 "reactant": "C=C1CC1=C=S.C=CN1NC1C",
 "reactions_kcal_mol": [
  {
   "product": "C[C@H]1NN1[C@@H]1CC(=S)C2=C(C2)C1",
   "barrier": 25.5,
   "reaction_energy": -36.2,
   "error": 0.9,
   "type": "[4+2] cycloaddition"
  },
  {
   "product": "C[C@H]1NN1[C@@H]1CCC2=C(C2)C1=S",
   "barrier": 27.3,
   "reaction_energy": -32.4,
   "error": 0.9,
   "type": "[4+2] cycloaddition"
  }
 ]
}

{
 "reactant": "CC(=O)C(C)C(=O)Br",
 "reactions_kcal_mol": [
  {
   "product": "Br.CC(=O)C(C)=C=O",
   "barrier": 47.4,
   "reaction_energy": 21.1,
   "error": 0.6,
   "type": "loss of hydrogen bromide"
  },
  {
   "product": "C/C(O)=C(\\C)C(=O)Br",
   "barrier": 59.3,
   "reaction_energy": -0.2,
   "error": 0.6,
   "type": "[1,3] hydrogen shift"
  },
  {
   "product": "C/C(O)=C(/C)C(=O)Br",
   "barrier": 60.2,
   "reaction_energy": 5.3,
   "error": 0.6,
   "type": "[1,3] hydrogen shift"
  },
  {
   "product": "C=C(O)C(C)C(=O)Br",
   "barrier": 70.0,
   "reaction_energy": 11.5,
   "error": 0.6,
   "type": "[1,3] hydrogen shift"
  },
  {
   "product": "CC(=O)/C(C)=C(\\O)Br",
   "barrier": 70.9,
   "reaction_energy": 5.7,
   "error": 0.6,
   "type": "[1,3] hydrogen shift"
  },
  {
   "product": "C=C1O[C@](O)(Br)[C@H]1C",
   "barrier": 72.2,
   "reaction_energy": 29.6,
   "error": 0.6
  }
 ]
}

{
 "reactant": "CN=C=C(N)C(N)(N)F",
 "reactions_kcal_mol": [
  {
   "product": "CN=C=C(N)C(=N)N.F",
   "barrier": 35.9,
   "reaction_energy": 7.0,
   "error": 0.7,
   "type": "loss of hydrogen fluoride"
  },
  {
   "product": "C=N[C]C(N)C(N)(N)F",
   "barrier": 60.6,
   "reaction_energy": 18.2,
   "error": 0.7,
   "type": "[1,4] hydrogen shift"
  },
  {
   "product": "C/N=C\\C(=N)C(N)(N)F",
   "barrier": 66.6,
   "reaction_energy": -8.2,
   "error": 0.6,
   "type": "[1,3] hydrogen shift"
  },
  {
   "product": "CN=C=CN.N=C(N)F",
   "barrier": 76.5,
   "reaction_energy": 17.2,
   "error": 0.6
  }
 ]
}

{
 "reactant": "[BH3-][NH+]1CC1C",
 "reactions_kcal_mol": [
  {
   "product": "BN1CC1C.[H][H]",
   "barrier": 46.1,
   "reaction_energy": 10.3,
   "error": 0.4,
   "type": "loss of hydrogen"
  },
  {
   "product": "BNC(C)C",
   "barrier": 54.9,
   "reaction_energy": -45.6,
   "error": 2.0
  },
  {
   "product": "BNCCC",
   "barrier": 55.1,
   "reaction_energy": -43.1,
   "error": 0.4
  },
  {
   "product": "[BH3-]/[NH+]=C/CC",
   "barrier": 59.0,
   "reaction_energy": -14.4,
   "error": 2.0
  }
 ]
}

{
 "reactant": "C=C/C=C(\\C)[SiH2]C=S",
 "reactions_kcal_mol": [
  {
   "product": "C[C@]12C=CCS[C@H]1[SiH2]2",
   "barrier": 30.3,
   "reaction_energy": -3.2,
   "error": 0.6
  },
  {
   "product": "C=C(/C=C\\C)[SiH2]C=S",
   "barrier": 39.2,
   "reaction_energy": 3.2,
   "error": 0.6,
   "type": "[1,5] hydrogen shift"
  },
  {
   "product": "CC1([SiH2]C=S)C=CC1",
   "barrier": 52.0,
   "reaction_energy": 12.2,
   "error": 0.6,
   "type": "ring closure (ring of 4)"
  },
  {
   "product": "C=CC1SC[SiH2]C1=C",
   "barrier": 56.8,
   "reaction_energy": -15.0,
   "error": 0.6
  },
  {
   "product": "C[C@]12C=CC[C@H]1S[SiH2]2",
   "barrier": 62.1,
   "reaction_energy": -39.7,
   "error": 2.1
  }
 ]
}

{
 "reactant": "CN[C@]12CO[C@@H](C)N1OCO2",
 "reactions_kcal_mol": [
  {
   "product": "C/N=C1\\COC(C)NOCO1",
   "barrier": 59.4,
   "reaction_energy": 13.4,
   "error": 0.8
  },
  {
   "product": "CNC12COC(C)[NH+]1O[CH-]O2",
   "barrier": 82.8,
   "reaction_energy": 72.0,
   "error": 0.8,
   "type": "hydrogen shift"
  }
 ]
}